Easiest reactions found, calculated (gas phase, electronic energies; relative to separate molecules; machine-learned potential, ±0.8 kcal/mol)

product, reaction energy, barrier (kcal/mol)

# CO/C=C/O.c1ccncc1
CO[C@H](C=O)[C@H]1C=CC=CN1	-2.7	22.0
CO[C@H]1[C@H]2C=C[C@H](N=C2)[C@@H]1O	-7.2	28.3
CO[C@H]1[C@H](O)[C@H]2C=C[C@@H]1N=C2	-6.6	31.6
CO[C@H]1[C@H](O)C2C=CN1C=C2	+8.4	39.1
CO[C@H](C=O)[C@H]1CC=CC=N1	-2.7	40.6
CO/C(=C/O)C1C=CCN=C1	+6.5	52.3
CO/C=C/OC1C=CN=CC1	+17.0	63.9